Calculated relative energies of isomers, kJ/mol (electronic energies, gas phase; best shapes found; ±2 kJ/mol)

C#CC(O)CCc1ccccc1 < C=C1OC1CCc1ccccc1 < OC1=C=C[C@@H]2C=CC=C[C@H]2CC1
0, 7, 104